Hydrogen transfer between molecules, calculated reaction energy (electronic energies, gas phase; relative to the pair in contact; products in contact)

reaction energy in eV
CC(=O)/C=C/C1CC1.C[O-] | C/C([O-])=C\C=C1CC1.CO | -0.35 ± 0.02
C=CC(=O)CF.C[O-] | C=C/C([O-])=C\F.CO | -0.34 ± 0.02
C=CC(C)=O.[OH-] | C=CC(=C)[O-].O | -0.84 ± 0.01
C=CC(=O)CF.[F-] | C=C/C([O-])=C/F.F | +0.04 ± 0.02
C=CC(=O)CC(F)(F)F.C=C[O-] | C=C/C([O-])=C/C(F)(F)F.C=CO | -0.07 ± 0.04
C#CCC(=O)C=C.C=C[O-] | C=CO.[C-]#CCC(=O)C=C | +0.23 ± 0.02
C=CC(C)=O.[F-] | C=CC(=C)[O-].F | +0.17 ± 0.02
C=CC(C)=O.C[O-] | C=C=C(C)[O-].CO | +0.08 ± 0.01
C=CC(=O)Cc1ccc(Cl)cc1.C[O-] | C=C/C([O-])=C\c1ccc(Cl)cc1.CO | -0.45 ± 0.04
CC#C/C=C/C(C)=O.[CH2-]C#N | C=C=C=C/C=C(\C)[O-].CC#N | -0.82 ± 0.03
CC#C/C=C/C(C)=O.[CH2-]C#N | CC#N.C[C-]=C=C=CC(C)=O | -0.04 ± 0.03
C=CC(=O)CC#CC.[OH-] | O.[CH-]=CC(=O)CC#CC | +0.26 ± 0.02
C=CC(C)=O.[OH-] | C=C=C(C)[O-].O | +0.07 ± 0.01
C=CC(=O)CCF.C[S-] | C=C/C([O-])=C/CF.CS | +0.02 ± 0.03
CC(=O)/C=C/CCl.[F-] | C=C([O-])/C=C/CCl.F | +0.17 ± 0.02
C=CC(=O)CO.[BH4-] | B.C/C=C(/[O-])CO | +0.24 ± 0.02
C=C(C)/C=C\C(C)=O.[BH4-] | B.CC(C)=C/C=C(\C)[O-] | +0.28 ± 0.03
C=CC(=O)CC(F)(F)F.C=C[O-] | C=C/C([O-])=C\C(F)(F)F.CC=O | -0.46 ± 0.04
CC#C/C=C/C(C)=O.[BH4-] | B.C/[C-]=C/C=C/C(C)=O | +0.74 ± 0.03
CC(=O)/C=C\Br.[N-]=[N+]=[N-] | C=C([O-])/C=C\Br.[N-]=[N+]=N | +0.82 ± 0.03
CC(=O)/C=C/CO.C[S-] | C=C([O-])/C=C/CO.CS | +0.81 ± 0.03
CC(=O)/C=C/CCl.[C-]#N | C#N.CC([O-])=C=CCCl | +1.06 ± 0.03
CC(=O)/C=C/CO.C[S-] | C/C([O-])=C/CCO.C=S | +0.99 ± 0.03
C=CC(=O)CS(C)(=O)=O.[Cl-] | C=CC(=O)C=S(C)(=O)[O-].Cl | +1.01 ± 0.03
CS/C=C/C(C)=O.[NH4+] | C/[S+]=C/CC(C)=O.N | +1.35 ± 0.02